Isomers, calculated energies in kcal/mol (gas phase, no zero-point energy; best shapes found; ±0.6 kcal/mol)

| isomer | energy |
|---|---|
| CCC1(OC)N=CN=N1 | 0.0 |
| CCc1ncnn1OC | 5.5 |
| CC/C(N=C=N)=N\OC | 15.5 |
| C/C=C1/NC=NN1OC | 33.4 |

| isomer | energy |
|---|---|
| C=C(F)/C(N)=C/C | 0.0 |
| C=C(F)/C(N)=C\C | 2.6 |
| CC1CC(F)=C1N | 8.5 |
| CCCC(F)=C=N | 18.0 |

| isomer | energy |
|---|---|
| CC1(C)CSPCO1 | 0.0 |
| CC1(CS)CPCO1 | 10.6 |
| CCC1(S)CPCO1 | 12.8 |
| C=PCC(C)(O)CS | 20.3 |
| C/C(=C/S)CPCO | 23.5 |
| C/C(=C\PCO)CS | 25.0 |
| C=C(CS)CPCO | 25.8 |

| isomer | energy |
|---|---|
| CC(C)=C1CC[SiH2]CO1 | 0.0 |
| C=C(C)C(=C)OC[SiH2]C | 9.7 |
| CC(C)=C=CC[SiH2]CO | 23.3 |
| C=[SiH]COC(=C)C(C)C | 34.7 |